Lowest calculated barriers found (electronic energies, gas phase; reactants and products apart)

reaction, reaction energy, barrier (kJ/mol)
O=C/C=C/[N+](=O)[O-].P>>O=C/C=C/N1O[PH3]O1  -26 ± 3  115 ± 2
O=C/C=C/[N+](=O)[O-].P>>O=C/C=C/N=O.O=[PH3]  -91 ± 2  165 ± 9